Lowest calculated barriers found (gas phase, no zero-point energy; products apart; closed-shell steps only; from a machine-learned potential)

Start: C=C1CC(=O)[C@@H]2C[C@H]12
→ C=C1C=C(C)C(=O)C1: Ea = 2.57 ± 0.09 eV, ΔE -0.71 ± 0.01 eV
→ C[C@@]12CC(=O)[C@H]3[C@@H]1[C@H]32: Ea = 4.22 ± 0.09 eV, ΔE 0.71 ± 0.01 eV

Start: Cl[C@]1(Br)[C@@H]2OC[C@@H]2[C@@H]1Br
→ Cl[C@]12OC[C@H]([C@@H]1Br)[C@@H]2Br: Ea = 2.18 ± 0.03 eV, ΔE -0.64 ± 0.03 eV
→ Br.ClC1=C(Br)[C@H]2CO[C@@H]12: Ea = 2.26 ± 0.03 eV, ΔE 0.81 ± 0.03 eV
→ C=O.Cl[C@]1(Br)C=C[C@@H]1Br: Ea = 3.11 ± 0.03 eV, ΔE 0.56 ± 0.03 eV

Start: CCC(=O)N/C=C/OC
→ CC.CO/C=C/N=C=O: Ea = 3.72 ± 0.03 eV, ΔE 0.76 ± 0.03 eV

Start: [SiH3]COC(S)=C1CC1
→ OC[SiH3].S=C=C1CC1: Ea = 1.71 ± 0.02 eV, ΔE 0.76 ± 0.02 eV
→ C=C(C)C(=S)OC[SiH3]: Ea = 1.82 ± 0.09 eV, ΔE -1.55 ± 0.02 eV
→ [SiH3]COC(=S)C1CC1: Ea = 1.98 ± 0.02 eV, ΔE -1.24 ± 0.02 eV
→ C1OC(=C2CC2)S[SiH2]1.[H][H]: Ea = 2.11 ± 0.02 eV, ΔE -0.20 ± 0.02 eV
→ SC1(C2CC2)OC[SiH2]1: Ea = 2.63 ± 0.03 eV, ΔE -0.65 ± 0.02 eV

Start: C=C(C[SiH2]C)C(C)(C)PCO
→ C=PC(C)(C)C(=C)C[SiH2]C.O: Ea = 2.29 ± 0.03 eV, ΔE 0.34 ± 0.03 eV
→ C=C(C[SiH2]C)C(C)(C)[PH](=C)O: Ea = 2.94 ± 0.04 eV, ΔE -0.04 ± 0.03 eV
→ C[SiH2]CC1COCPC1(C)C: Ea = 3.09 ± 0.03 eV, ΔE -0.32 ± 0.03 eV
→ C=CC[SiH2]C.CC(C)=PCO: Ea = 3.84 ± 0.03 eV, ΔE 0.95 ± 0.03 eV

Start: C=C(N)C/C(O)=C(\O)S
→ CC1(N)CC(O)=C(S)O1: Ea = 1.16 ± 0.03 eV, ΔE -0.47 ± 0.03 eV
→ C=C(N)C/C(O)=C(\[OH2+])[S-]: Ea = 1.70 ± 0.03 eV, ΔE 1.30 ± 0.03 eV
→ C=C(N)CC(=O)C(O)S: Ea = 1.75 ± 0.03 eV, ΔE -0.39 ± 0.03 eV
→ C=C(N)CC(O)=C=S.O: Ea = 1.84 ± 0.03 eV, ΔE 1.01 ± 0.03 eV
→ C=C(N)CC(O)=C=O.S: Ea = 2.35 ± 0.03 eV, ΔE 1.14 ± 0.03 eV
→ C=C(N)CC(O)C(O)=S: Ea = 2.72 ± 0.03 eV, ΔE -0.47 ± 0.03 eV
→ N[C@@H]1CC(=O)[C@@](O)(S)C1: Ea = 2.86 ± 0.09 eV, ΔE -0.96 ± 0.03 eV
→ N[C@@]12C[C@]1(O)[C@@](O)(S)C2: Ea = 3.20 ± 0.09 eV, ΔE 0.79 ± 0.03 eV

Start: C=C(O)O[SiH](C)/C(F)=C/C
→ C/C=C(\F)[SiH](C)O.C=C=O: Ea = 2.03 ± 0.03 eV, ΔE 0.51 ± 0.03 eV
→ C/[SiH]=C(\F)C(C)CC(=O)O: Ea = 2.06 ± 0.03 eV, ΔE 1.33 ± 0.03 eV
→ C/C=C(\F)[SiH](C)OC(C)=O: Ea = 2.12 ± 0.03 eV, ΔE -1.10 ± 0.03 eV
→ C=C1O[Si@@H](C)[C@](F)(CC)O1: Ea = 2.30 ± 0.03 eV, ΔE -0.39 ± 0.03 eV
→ C[C@@H]1CC(=O)O[Si@@H](C)[C@H]1F: Ea = 2.31 ± 0.03 eV, ΔE -1.46 ± 0.03 eV
→ C=C(O)O[Si](C)=C=CC.F: Ea = 3.76 ± 0.03 eV, ΔE 1.91 ± 0.03 eV
→ C#CO[SiH](C)/C(F)=C/C.O: Ea = 3.85 ± 0.03 eV, ΔE 1.83 ± 0.03 eV

Start: CC(=S)SC/C=C/[SiH3]
→ C=CC([SiH3])SC(C)=S: Ea = 1.24 ± 0.03 eV, ΔE 0.07 ± 0.02 eV
→ C=C1SCC(C[SiH3])S1: Ea = 1.91 ± 0.02 eV, ΔE -0.40 ± 0.02 eV
→ C=C1SCCC([SiH3])S1: Ea = 2.02 ± 0.03 eV, ΔE -0.24 ± 0.02 eV
→ CC(=S)S[C@@H]1C[C@H]1[SiH3]: Ea = 2.37 ± 0.02 eV, ΔE 0.25 ± 0.02 eV
→ C=C=C[SiH3].CC(=S)S: Ea = 2.65 ± 0.02 eV, ΔE 1.49 ± 0.02 eV

Start: C=C1CC2=C1CN=C2Br
→ C=C1CC2=C(Br)N=CC12: Ea = 1.48 ± 0.03 eV, ΔE 0.15 ± 0.03 eV
→ CC1=C2C=NC(Br)=C2C1: Ea = 2.89 ± 0.03 eV, ΔE 0.22 ± 0.03 eV
→ CC1=CC2=C1CN=C2Br: Ea = 3.81 ± 0.03 eV, ΔE 1.37 ± 0.03 eV

Start: OCC(Cl)Br
→ Br.O/C=C/Cl: Ea = 2.51 ± 0.02 eV, ΔE 0.81 ± 0.02 eV
→ Br.O/C=C\Cl: Ea = 2.56 ± 0.02 eV, ΔE 0.61 ± 0.02 eV
→ Br.ClC1CO1: Ea = 2.57 ± 0.02 eV, ΔE 1.34 ± 0.02 eV
→ Cl.O=CCBr: Ea = 2.72 ± 0.02 eV, ΔE 0.32 ± 0.02 eV
→ OC(Cl)CBr: Ea = 2.74 ± 0.02 eV, ΔE -0.24 ± 0.02 eV
→ Cl.O/C=C/Br: Ea = 2.75 ± 0.02 eV, ΔE 0.73 ± 0.02 eV
→ BrC1CO1.Cl: Ea = 2.78 ± 0.02 eV, ΔE 1.30 ± 0.02 eV
→ Cl.O/C=C\Br: Ea = 2.79 ± 0.02 eV, ΔE 0.53 ± 0.02 eV
→ Br.O=CCCl: Ea = 2.88 ± 0.02 eV, ΔE 0.44 ± 0.02 eV
→ OC(Br)CCl: Ea = 2.93 ± 0.02 eV, ΔE -0.20 ± 0.02 eV
→ C=C(Cl)Br.O: Ea = 3.25 ± 0.02 eV, ΔE 0.67 ± 0.02 eV
→ C=O.ClCBr: Ea = 4.34 ± 0.02 eV, ΔE 0.98 ± 0.02 eV

Start: C=C[C@@]1(CC)CC[C@H](C)O1
→ C=CCCC(O)(C=C)CC: Ea = 2.92 ± 0.02 eV, ΔE 0.61 ± 0.02 eV

Start: N=C=C1CC(=O)NCO1
→ C=N.N=C1C(=O)CC1=O: Ea = 2.40 ± 0.03 eV, ΔE 1.32 ± 0.03 eV
→ C=NC(=O)CC(=O)C=N: Ea = 2.43 ± 0.03 eV, ΔE -0.29 ± 0.03 eV
→ NC#CCC(=O)NC=O: Ea = 2.75 ± 0.03 eV, ΔE -0.20 ± 0.03 eV
→ C=NC(=O)CC(O)=C=N: Ea = 3.05 ± 0.03 eV, ΔE 0.69 ± 0.03 eV
→ CC(=C=N)OCN=C=O: Ea = 4.66 ± 0.03 eV, ΔE 0.43 ± 0.03 eV